Calculated reactions, lowest barriers found (gas phase, electronic energies; reactants and products apart; machine-learned potential)

Reactant: C=CC(=C)C.C=NCC(=O)OC
Product: C=CC(C)(C)C/N=C/C(=O)OC
Barrier: 32.9 ± 0.8 kcal/mol
Reaction energy: -22.7 ± 0.8 kcal/mol

Reactant: C=CC(=C)C.C=NCC(=O)OC
Product: C=CC(=C)CC(O)(CN=C)OC
Barrier: 42.8 ± 0.8 kcal/mol
Reaction energy: 1.9 ± 0.8 kcal/mol

Reactant: C=CC(=C)C.C=NCC(=O)OC
Product: C=C=C(C)COC(CN=C)OC
Barrier: 70.5 ± 0.8 kcal/mol
Reaction energy: 25.1 ± 0.8 kcal/mol


Reactant: C/N=C/CF.C=CC(=C)C
Product: C=C[C@@H](C)C[C@H](CF)N=C
Barrier: 32.4 ± 0.8 kcal/mol
Reaction energy: -16.5 ± 0.7 kcal/mol

Reactant: C/N=C/CF.C=CC(=C)C
Product: C=CC(C)(C)C(CF)N=C
Barrier: 36.6 ± 0.7 kcal/mol
Reaction energy: -19.6 ± 0.7 kcal/mol


Reactant: C=CC(=C)C.C=NCP(C)C
Product: CC1=CCN(CP(C)C)CC1
Barrier: 25.2 ± 0.8 kcal/mol
Reaction energy: -33.5 ± 0.8 kcal/mol

Reactant: C=CC(=C)C.C=NCP(C)C
Product: CC1=CCCN(CP(C)C)C1
Barrier: 30.3 ± 0.8 kcal/mol
Reaction energy: -33.6 ± 0.8 kcal/mol

Reactant: C=CC(=C)C.C=NCP(C)C
Product: C=NCP(C)CCCC(=C)C
Barrier: 86.7 ± 0.8 kcal/mol
Reaction energy: -17.5 ± 0.8 kcal/mol


Reactant: C=CC(=C)C.C=NCBr
Product: CC1=CCN(CBr)CC1
Barrier: 26.1 ± 0.6 kcal/mol
Reaction energy: -39.9 ± 0.6 kcal/mol

Reactant: C=CC(=C)C.C=NCBr
Product: CC(C)=CC/C=N\CBr
Barrier: 37.1 ± 0.6 kcal/mol
Reaction energy: -20.6 ± 0.6 kcal/mol

Reactant: C=CC(=C)C.C=NCBr
Product: C/C=C(/C)CC/N=C/Br
Barrier: 53.6 ± 2.1 kcal/mol
Reaction energy: -23.2 ± 0.6 kcal/mol


Reactant: C#C/C=N/C.C=CC(=C)C
Product: C=CC1(C)CC=C=CN1C
Barrier: 26.1 ± 0.8 kcal/mol
Reaction energy: -9.6 ± 0.7 kcal/mol

Reactant: C#C/C=N/C.C=CC(=C)C
Product: C#C[C@@H](C[C@@H](C)C=C)N=C
Barrier: 33.4 ± 0.7 kcal/mol
Reaction energy: -15.6 ± 0.7 kcal/mol

Reactant: C#C/C=N/C.C=CC(=C)C
Product: C=C(C)C1C=C=CN(C)C1
Barrier: 35.3 ± 0.7 kcal/mol
Reaction energy: -10.4 ± 0.7 kcal/mol

Reactant: C#C/C=N/C.C=CC(=C)C
Product: C=CC1(C)C=C=CN(C)C1
Barrier: 36.0 ± 0.7 kcal/mol
Reaction energy: -8.8 ± 0.7 kcal/mol

Reactant: C#C/C=N/C.C=CC(=C)C
Product: C=C(C)C(C)C=C=C=NC
Barrier: 37.1 ± 0.7 kcal/mol
Reaction energy: -17.9 ± 0.7 kcal/mol


Reactant: C/N=C\F.C=CC(=C)C
Product: C=N[C@@H](F)[C@@H](C)C(=C)C
Barrier: 34.1 ± 0.6 kcal/mol
Reaction energy: -18.5 ± 0.6 kcal/mol

Reactant: C/N=C\F.C=CC(=C)C
Product: CC(C)=CCC/N=C\F
Barrier: 50.6 ± 2.1 kcal/mol
Reaction energy: -22.7 ± 0.6 kcal/mol

Reactant: C/N=C\F.C=CC(=C)C
Product: C=C(C)C(F)C/C=N\C
Barrier: 53.4 ± 0.6 kcal/mol
Reaction energy: -12.9 ± 0.6 kcal/mol

Reactant: C/N=C\F.C=CC(=C)C
Product: C/N=C\C/C(C)=C\CF
Barrier: 60.5 ± 0.7 kcal/mol
Reaction energy: -10.6 ± 0.6 kcal/mol


Reactant: C=NCN.CS
Product: CSCNCN
Barrier: 33.3 ± 0.4 kcal/mol
Reaction energy: -19.8 ± 0.4 kcal/mol

Reactant: C=NCN.CS
Product: CSN(C)CN
Barrier: 57.4 ± 2.0 kcal/mol
Reaction energy: -12.0 ± 0.4 kcal/mol

Reactant: C=NCN.CS
Product: C=NCNC.S
Barrier: 74.2 ± 0.4 kcal/mol
Reaction energy: 3.5 ± 0.4 kcal/mol

Reactant: C=NCN.CS
Product: NCNCCS
Barrier: 82.8 ± 0.5 kcal/mol
Reaction energy: -19.1 ± 0.4 kcal/mol


Reactant: C/N=C\[SiH3].CS
Product: CNC([SiH3])SC
Barrier: 26.4 ± 0.5 kcal/mol
Reaction energy: -20.4 ± 0.4 kcal/mol

Reactant: C/N=C\[SiH3].CS
Product: C/N=C\[SiH2]SC.[H][H]
Barrier: 48.4 ± 0.4 kcal/mol
Reaction energy: -10.3 ± 0.4 kcal/mol

Reactant: C/N=C\[SiH3].CS
Product: C=NC.CS[SiH3]
Barrier: 50.9 ± 0.4 kcal/mol
Reaction energy: -17.9 ± 0.4 kcal/mol

Reactant: C/N=C\[SiH3].CS
Product: CS[SiH3].[C-]#[N+]C.[H][H]
Barrier: 67.0 ± 0.4 kcal/mol
Reaction energy: 11.3 ± 0.4 kcal/mol

Reactant: C/N=C\[SiH3].CS
Product: CN(C)C([SiH3])S
Barrier: 71.2 ± 0.4 kcal/mol
Reaction energy: -18.5 ± 0.4 kcal/mol